Lowest calculated barriers found (electronic energies, gas phase; reactants and products apart; closed-shell steps only)

From C=C1CNC1(C=O)/C(C)=N/C
- CN1C[C@]23CN[C@@]2(C=O)[C@]13C: barrier 57.6 ± 2.1 kcal/mol, reaction energy 29.3 ± 0.8 kcal/mol
- CN[C@]1(C)CC2=CN[C@@]21C=O: barrier 64.0 ± 0.8 kcal/mol, reaction energy 33.7 ± 0.8 kcal/mol

From CC1=CP1F
- CC1(F)C=P1: barrier 59.0 ± 0.4 kcal/mol, reaction energy 29.4 ± 0.3 kcal/mol
- CC1=PC1F: barrier 61.1 ± 0.4 kcal/mol, reaction energy 27.6 ± 0.3 kcal/mol
- CC#CPF: barrier 63.9 ± 0.3 kcal/mol, reaction energy 10.2 ± 0.3 kcal/mol
- C=C1C=P1.F: barrier 68.6 ± 0.5 kcal/mol, reaction energy 49.4 ± 0.4 kcal/mol

From CC(F)OC#N.CC1(C)CCN1
- CC(F)OC(=N)N1CCC1(C)C: barrier 37.9 ± 0.8 kcal/mol, reaction energy -36.3 ± 0.8 kcal/mol
- CC(F)N1CCC1(C)C.N=C=O: barrier 45.2 ± 0.8 kcal/mol, reaction energy -32.6 ± 0.8 kcal/mol
- CC(F)OC1=NC(C)(C)CCN1: barrier 53.4 ± 0.8 kcal/mol, reaction energy -57.3 ± 0.8 kcal/mol

From CC=C=C=C(N)O
- CCC#CC(N)=O: barrier 26.5 ± 0.5 kcal/mol, reaction energy -28.3 ± 0.5 kcal/mol
- CC=C=CC(N)=O: barrier 29.6 ± 0.5 kcal/mol, reaction energy -32.1 ± 0.5 kcal/mol
- CC=C=C=C=N.O: barrier 63.5 ± 0.5 kcal/mol, reaction energy 21.1 ± 0.5 kcal/mol